Computed activation energies (electronic energies, gas phase; machine-learned potential, ±3 kJ/mol)

reactant: CC(=[S:1])[O:2][CH2:3]c1occ[cH:4]1
product: CC([S:1][CH:4]1C=COC1=[CH2:3])=[O:2]
bonds: broken O2–C3; formed S1–C4
barrier: 149 kJ/mol

reactant: CC(=[S:1])[O:2][CH2:3]c1ccco1
product: CC([S:1][CH2:3]c1ccco1)=[O:2]
bonds: broken O2–C3; formed S1–C3
barrier: 178 kJ/mol

reactant: C[C:1](=S)[O:2][CH2:3]c1ccco1
product: C[CH:1]=S.c1coc([CH:3]=[O:2])c1
bonds: broken C1–O2, C3–H4; formed C1–H4
barrier: 272 kJ/mol

reactant: c1coc(COC([CH3:1])=[S:2])c1
product: c1coc(COC(=[CH2:1])[SH:2])c1
bonds: broken C1–H3; formed S2–H3
barrier: 278 kJ/mol

reactant: CC(=S)O[CH2:1][c:2]1ccc[o:3]1
product: CC(=S)O[CH:1]=[C:2]=C/C=C\[OH:3]
bonds: broken C1–H4, C2–O3; formed O3–H4
barrier: 367 kJ/mol